Loss of carbon monoxide, calculated barrier (gas phase, electronic energies; closed-shell steps only; ±0.5 kcal/mol)

barrier in kcal/mol
C=C(OC)C1C(=O)C1=C=O | C=C(OC)C1=CC1=O.[C-]#[O+] | 82
NOC(=O)[SiH2]CO | NO[SiH2]CO.[C-]#[O+] | 35
N=CC(=O)F | N=CF.[C-]#[O+] | 63
C=C[C@H]1COC(=O)[C@@]1(C)O | C=CC(CO)C(C)=O.[C-]#[O+] | 61
O=C1COCC(F)(F)C1=O | O=C1COCC1(F)F.[C-]#[O+] | 52
O=COB1CCN=C1F | OB1CCN=C1F.[C-]#[O+] | 60
O=C=C1CCNCC1 | C1=CCNCC1.[C-]#[O+] | 77